Calculated barriers (electronic energies, gas phase; relative to separate molecules; from a machine-learned potential, ±9 kJ/mol)

From C#CNC1=CN1.C1=NCN2CC=12

| product | barrier (kJ/mol) | kind |
|---|---|---|
| C(=CC1=C2CN2C[N-]1)=[NH+]C1=CN1 | 2 | addition |